Isomers by computed energy, kcal/mol (gas phase, electronic energies; best shapes found)

isomer,energy
CC1CCP(N)O1,0.0
NP1CCCCO1,4.0 ± 0.5
C=CCCP(N)O,13.1 ± 0.5
CCCCOP=N,17.3 ± 0.5
N/P=C/CCCO,38.8 ± 0.5
N=PCCCCO,44.2 ± 0.5

isomer,energy
CC1N=C(C=S)CO1,0.0
CC/N=C(\C=O)C=S,13.7 ± 0.6
C/C=N/C1(C=S)CO1,28.2 ± 0.6
C=[O+]C(=C/[S-])/N=C/C,49.4 ± 2.1
C=CN1[C@@H](S)[C@]12CO2,57.4 ± 0.6

isomer,energy
C/C=C1/CNCS/C1=C/F,0.0
C=C(CC)/C(=C\F)SC=N,4.0 ± 0.7
F/C=C1/SCNCC12CC2,4.1 ± 0.7
CCC12CN1CS/C2=C/F,5.1 ± 0.7
C=NC/C(=C/C)C(=S)CF,11.9 ± 0.7
C=NCC(=C/C)/C(S)=C\F,13.7 ± 0.7
C=CC(=C=CF)CNCS,32.0 ± 0.7

isomer,energy
C=C(C)[C@@H](O)C(=O)[C@@H](C)F,0.0
C=C(C)/C(O)=C(\O)C(C)F,5.6 ± 0.7
C[C@@H](F)C(=O)[C@@H]1OC1(C)C,8.2 ± 0.7
C=C(C)C(O)/C(O)=C(/C)F,13.1 ± 0.7
C=C(C)[C@H]1O[C@]1(O)[C@@H](C)F,13.2 ± 0.7
C=C1C[C@](O)([C@@H](C)F)[C@@H]1O,13.6 ± 0.7

isomer,energy
C=CC(=C)C(=C=O)SC,0.0
CSC(C(C)=O)=C1C=C1,26.9 ± 0.6
CSC(=C=O)C1=CC1C,30.6 ± 0.6
CS[C@@H]1C(=O)C[C@H]2C=C12,30.7 ± 0.7
C=[S+]/C(=C/[O-])C1=CC1C,53.6 ± 0.8

isomer,energy
NPC#CCO,0.0
C=C=C(O)PN,0.7 ± 0.4
NP/C=C1\CO1,6.7 ± 0.4
N[PH]#C/C=C\O,26.1 ± 0.4
OCC12[C-]=[PH]1[NH2+]2,49.6 ± 0.4